Addition, calculated (electronic energies, gas phase; relative to separate molecules; closed-shell steps only; from a machine-learned potential)

(barrier, reaction energy; kJ/mol)
- C=C1NCON1.N#CC1CP1O → N=C(CC1=NCON1)C1CP1O: 55 ± 4, -113 ± 4
- C1NO[C@@H]2C[C@H]12.OC(=S)N=S → O/C(=N/S)S[C@H]1NO[C@@H]2C[C@H]12: 58 ± 9, -159 ± 9
- N=C1C=CC1Br.S=NCCl → N=C1[C@@H](S/N=C/Cl)C[C@@H]1Br: 65 ± 3, -193 ± 3
- C=CC(F)(F)F.CC(S)=C(N)N → CC(S)(CCC(F)(F)F)C(=N)N: 73 ± 4, -143 ± 4
- CCC1=CON1CN.ON=C=S → C/C=C1/C(S/C=N/O)ON1CN: 105 ± 4, -101 ± 4
- CCC1C=CC1.NC1(Br)C=CC1 → CCC1=C[C@@H]([C@@H]2CC[C@]2(N)Br)C1: 115 ± 4, -149 ± 4
- C=C(C)SON.CC=C=C(O)S → CC=C=C(O)SC(C)(C)SON: 124 ± 9, -102 ± 4
- C=C=C=C(N)Br.C=CC(N)CO → C=C=C(C(=N)Br)[C@@H](C)[C@@H](N)CO: 149 ± 4, -161 ± 4
- C=C(C)SON.CC=C=C(O)S → C=C/C(=C(/O)S)C(C)(C)SON: 150 ± 4, -141 ± 4
- BCC(=C)N=C.N=C1NC(P)O1 → BCC(=C)N(C)PC1NC(=N)O1: 160 ± 9, -106 ± 4
- C=C(CN)N=N.FC1(S)CCN1 → NC/C(C[C@@H]1C[C@](F)(S)N1)=N/N: 170 ± 9, -138 ± 4
- C=C(F)PC.CC=C(O)O → C=CC(O)(O)C(C)(F)PC: 179 ± 3, -95 ± 3
- C=C1COC1C.CS/C=C(\N)Br → CSC[C@@](N)(Br)CC1=CO[C@@H]1C: 181 ± 4, -107 ± 4
- C/N=C\C(=O)Br.COC1=CN1O → CNC(ON1C=C1OC)C(=O)Br: 185 ± 4, -80 ± 4
- C=C1CC1(C)F.CO/N=C(/C)Br → C=C(Br)N(OC)[C@@]1(C)C[C@@]1(C)F: 191 ± 4, -64 ± 4
- C1CB2N=C2C1.N/C=N\C=O → N[C@@H](/N=C\O)[C@@H]1CCC2=NB21: 208 ± 3, -41 ± 3
- C/C=N/C(N)=S.CN1BCC1 → CC/N=C(/N)SCN1BCC1: 211 ± 3, -31 ± 3
- C=C(CN)N=N.FC1(S)CCN1 → NC/C(C[C@@H]1CN[C@]1(F)S)=N/N: 211 ± 4, -122 ± 4
- CC1(N)CNO1.CNC#CCF → CN[C][C@@H](CF)N[C@]1(C)CNO1: 222 ± 4, -8 ± 4
- CC1(N)CNO1.CNC#CCF → CN/C(=C\CF)NC1(C)CNO1: 224 ± 4, -162 ± 4
- CC1(N)CNO1.CNC#CCF → CN[C][C@@H](CF)N[C@@]1(C)CNO1: 234 ± 4, -28 ± 4
- C=C(CN)N=N.FC1(S)CCN1 → C/C(CN)=N\N[C@@H]1CN[C@]1(F)S: 238 ± 4, -110 ± 4
- CC(C=N)C=N.NC1=CC(F)N1 → C[C@@H](C=N)[C@@H](N)[C@]1(N)C=C(F)N1: 242 ± 4, -67 ± 4
- C=CNC(C)C.C[C@@H]1N[C@H]1SN → CC(C)N[C@H](C)[C@@]1(SN)N[C@H]1C: 262 ± 4, -93 ± 4
- C=C[SiH2]C.CSCC(O)Cl → C[SiH2]CC[C@@H](SC)[C@H](O)Cl: 335 ± 3, -104 ± 3